Computed reactions and their energies (electronic energies, gas phase; products apart; from a machine-learned potential, ±3 kJ/mol)

CC[CH:1](C)[NH:2][P:3](O)C#[C:4]Cl>>CC[C:1](C)=[NH:2].O[P:3]=C=[CH:4]Cl
broken C1-H5, N2-P3; formed C4-H5
ΔE = 82 kJ/mol

CCC(C)N[P:1]([OH:2])[C:3]#CCl>>CCC(C)N[P:1]=[O:2].ClC#[CH:3]
broken P1-C3, O2-H4; formed C3-H4
ΔE = 35 kJ/mol

CCC(C)[NH:1][P:2](C#CCl)[OH:3]>>CCC(C)/[N:1]=[P:2]/C#CCl.[OH2:3]
broken N1-H4, P2-O3; formed O3-H4
ΔE = 156 kJ/mol

CCC(C)[NH:1][P:2](O)[C:3]#CCl>>CCC(C)/[N:1]=[P:2]\O.ClC#[CH:3]
broken N1-H4, P2-C3; formed C3-H4
ΔE = 96 kJ/mol

CCC(NP(O)C#[C:2]Cl)[CH3:1]>>CC[C@@H]1NP(O)#C[C@H:2](Cl)[CH2:1]1
broken C1-H3; formed C1-C2, C2-H3
ΔE = 101 kJ/mol

CC[CH:1]([CH3:2])[NH:3]P(O)C#CCl>>CC[CH:1]=[CH2:2].OP(C#CCl)[NH2:3]
broken C1-N3, C2-H4; formed N3-H4
ΔE = 83 kJ/mol